Isomers, calculated energies in kJ/mol (electronic energies, gas phase; best shapes found; machine-learned potential, ±2 kJ/mol)

C=C(OCC)C(N)O  0
C=C(O)C(N)OCC  4
CCO[C@@]1(C)O[C@H]1N  27

C=C/C=C(/C=C)C/C=C\C  0
C=CC[C@@]1(C=C)C[C@@H]1C=C  57
C=C=C(CC=C)C/C=C\C  78

C/C=C(/N)CC(C)=O  0
CC1=C[C@@H](N)[C@H](C)O1  10
CCO/C(C)=C\C=N  76
C=C(C)OC(C)C=N  77

C=C(C=N)CC  0
CC1(C=N)CC1  29
C=C1CCC1N  57
CCC1=CNC1  92